Calculated start, saddle point and product (gas phase, electronic energies; machine-learned potential, ±3 kJ/mol)

C[C@@]1(N)NC[C@@]1(Cl)CCS → CC(=N)C1(CCS)CN1.Cl (loss of hydrogen chloride)

23
reactant, positions in Å
C 1.107 -1.154 -1.518
C 1.289 -0.415 -0.210
N 2.368 -0.929 0.607
N 1.521 1.052 -0.324
C 0.686 1.264 0.899
C 0.044 -0.117 0.684
Cl -0.149 -1.154 2.134
C -1.277 -0.113 -0.075
C -2.468 0.473 0.683
S -2.684 2.271 0.527
H 2.040 -1.104 -2.081
H 0.883 -2.203 -1.326
H 0.311 -0.739 -2.137
H 2.228 -1.908 0.818
H 3.239 -0.824 0.101
H 1.009 1.398 -1.129
H 0.029 2.127 0.870
H 1.322 1.280 1.778
H -1.506 -1.147 -0.341
H -1.145 0.436 -1.009
H -2.374 0.289 1.751
H -3.390 -0.001 0.359
H -3.044 2.272 -0.762

23
transition state, 134 kJ/mol above the reactant
C 1.212 -0.683 -1.726
C 1.276 -0.408 -0.255
N 2.333 -0.907 0.451
N 0.987 1.206 0.061
C 0.528 0.911 1.444
C 0.067 -0.099 0.501
Cl 0.194 -2.289 2.136
C -1.331 -0.317 0.026
C -2.345 0.753 0.390
S -2.093 2.360 -0.433
H 2.193 -0.518 -2.168
H 0.940 -1.728 -1.870
H 0.490 -0.050 -2.237
H 2.000 -1.512 1.215
H 3.091 -1.269 -0.098
H 0.357 1.779 -0.499
H -0.210 1.600 1.834
H 1.336 0.667 2.116
H -1.609 -1.253 0.519
H -1.344 -0.498 -1.049
H -2.323 0.968 1.457
H -3.347 0.405 0.157
H -2.366 1.938 -1.673

23
product, +20 kJ/mol relative to the reactant
C 2.002 -0.583 -1.728
C 1.319 -0.717 -0.406
N 1.556 -1.628 0.454
N 0.549 1.633 -0.570
C 0.616 1.362 0.876
C 0.250 0.287 -0.069
Cl 0.047 -1.497 3.056
C -1.149 -0.304 -0.146
C -2.255 0.393 0.632
S -2.713 2.061 0.068
H 2.704 -1.397 -1.896
H 1.257 -0.573 -2.524
H 2.515 0.375 -1.774
H 0.762 -1.612 1.924
H 2.275 -2.279 0.150
H -0.326 2.113 -0.759
H -0.159 1.775 1.506
H 1.609 1.372 1.304
H -1.089 -1.321 0.244
H -1.436 -0.384 -1.199
H -1.969 0.508 1.676
H -3.150 -0.224 0.614
H -3.178 1.695 -1.132

Changing bonds at start, saddle and product (Å; atoms numbered as listed): C2–N4 1.49, 1.67, 2.48; N3–H14 1.01, 1.03, 1.67; C6–Cl7 1.79, 2.74, 3.60; N4–C6 2.14, 1.66, 1.47; Cl7–H14 2.82, 2.17, 1.34


C/C=C(\CS)C1CC1 → CCC1(C2CC2)CS1

20
reactant, positions in Å
C 1.142 -1.537 -1.690
C 0.049 -0.881 -0.903
C 0.184 -0.083 0.163
C 1.518 0.272 0.749
S 1.877 -0.636 2.291
C -0.981 0.518 0.866
C -2.288 0.760 0.178
C -1.401 1.926 0.523
H 2.115 -1.465 -1.210
H 1.224 -1.092 -2.683
H 0.921 -2.595 -1.835
H -0.959 -1.087 -1.246
H 2.334 0.119 0.050
H 1.529 1.320 1.049
H 1.732 -1.858 1.765
H -1.037 0.270 1.919
H -2.370 0.498 -0.865
H -3.192 0.621 0.751
H -1.699 2.582 1.326
H -0.884 2.403 -0.296

20
transition state, 212 kJ/mol above the reactant
C 1.342 -1.274 -1.589
C 0.224 -0.943 -0.624
C 0.307 0.083 0.340
C 1.601 0.231 1.028
S 1.555 -1.339 2.010
C -0.847 0.753 0.919
C -2.259 0.507 0.461
C -1.574 1.747 0.005
H 2.318 -1.195 -1.116
H 1.315 -0.619 -2.460
H 1.230 -2.299 -1.936
H -0.771 -1.195 -0.968
H 2.460 0.265 0.364
H 1.610 1.081 1.707
H 0.545 -1.629 0.428
H -0.713 1.074 1.941
H -2.434 -0.269 -0.266
H -3.016 0.594 1.224
H -1.839 2.691 0.454
H -1.242 1.792 -1.021

20
product, -9 kJ/mol relative to the reactant
C 1.552 -1.290 -1.407
C 0.257 -0.867 -0.730
C 0.413 -0.006 0.512
C 1.659 0.764 0.729
S 1.509 -0.678 1.823
C -0.833 0.633 1.048
C -2.197 0.057 0.812
C -1.803 1.345 0.141
H 2.222 -1.772 -0.696
H 2.069 -0.441 -1.850
H 1.340 -1.997 -2.207
H -0.355 -0.315 -1.450
H 2.450 0.694 -0.003
H 1.572 1.721 1.224
H -0.313 -1.753 -0.453
H -0.682 1.093 2.016
H -2.278 -0.818 0.187
H -2.906 0.100 1.624
H -2.237 2.264 0.504
H -1.625 1.320 -0.924

Bond lengths, start to saddle to product (Å; atoms in order): S5–H15 1.34, 1.90, 3.11; C2–H15 3.30, 1.30, 1.09; C3–S5 2.77, 2.52, 1.84